Computed reactions and barriers (gas phase, electronic energies; relative to separate molecules; products in contact; from a machine-learned potential, ±0.8 kcal/mol)

FC1CS[CH:4]=[CH:3]1.O/[CH:1]=C\C(F)=[S:2] → O[C@H:1]1C=C(F)[S:2][C@H:4]2SC[C@H](F)[C@@H:3]12 ([4+2] cycloaddition): formed C1–C3, S2–C4; activation energy 19 kcal/mol, energy change -19 kcal/mol

FC1CS[CH:4]=[CH:3]1.O/[CH:1]=C\C(F)=[S:2] → O[C@@H:1]1C=C(F)[S:2][C@H:3]2[C@@H](F)CS[C@@H:4]12 ([4+2] cycloaddition): formed C1–C4, S2–C3; activation energy 24 kcal/mol, energy change -18 kcal/mol

FC(=S)/C=C\[OH:1].FC1CSC=[CH:2]1 → F/C([S-])=C/C=[O:1].FC1C[S+]=C[CH2:2]1 (hydrogen transfer between molecules): broken O1–H3; formed H3–C2; activation energy 34 kcal/mol, energy change 23 kcal/mol

FC1C=[CH:3]SC1.O/[CH:1]=C\C(F)=[S:2] → O[C@H:1](/C=C(/F)[SH:2])[C:3]1=C[C@@H](F)CS1 (addition): broken C3–H4; formed C1–C3, S2–H4; activation energy 41 kcal/mol, energy change -1 kcal/mol

FC(=S)/[CH:2]=C\[OH:1].FC1CS[CH:4]=[CH:3]1 → FC(=S)[C@@H:2](C=[O:1])[C@H:3]1[C@@H](F)CS[CH2:4]1 (addition): broken O1–H5; formed C2–C3, H5–C4; activation energy 43 kcal/mol, energy change -14 kcal/mol